Isomers, calculated energies in eV (gas phase, electronic energies; best shapes found; machine-learned potential, ±0.02 eV)

isomer,energy
C=C=N[SiH]1CC1,0.00
N=C=C[SiH]1CC1,0.38
C#CN[SiH]1CC1,0.73

---

isomer,energy
N#CC(Br)CCC=O,0.00
N#CC(Br)/C=C/CO,0.59
N#CC(Br)/C=C\CO,0.66
N#C[C@@H](Br)C[C@H]1CO1,1.01

---

isomer,energy
C[C@@H](Cl)N1C(=O)C[C@@H]1C,0.00
C[C@@H](Cl)N[C@@H](C)C=C=O,0.79
C[C@@H](Cl)N1C(O)=C[C@@H]1C,1.38

---

isomer,energy
C=C(Cl)/N=C(/C)F,0.00
C=C(F)/N=C(\C)Cl,0.16
CC1(F)CC(Cl)=N1,0.17
C=C=NC(C)(F)Cl,0.49
C=C(F)NC(=C)Cl,0.50

---

isomer,energy
CC#CC(CF)CC=N,0.00
C/C=C1/[C@@H](C=N)[C@@H]1CF,0.21
C=CNC(C)=C=CCF,0.29

---

isomer,energy
CC[C@@]1(F)CN[C@H](C)C1,0.00
CC[C@@]1(F)CN[C@@H](C)C1,0.02
C=N[C@@H](C)C[C@H](F)CC,0.66
CC/C(F)=C\C(C)NC,0.90
CC[C@@H](F)[C@H]1C[C@@H]1NC,1.26